[R]C=CC1CC1: computed barriers against R (gas phase, no zero-point energy; closed-shell steps only; lowest routes found; machine-learned potential, ±3 kJ/mol)

R = propargyl: C#CC/C=C/C1CC1 → C#CCC/C=C\C=C

| R | barrier relative to R = H (kJ/mol) | reaction energy (kJ/mol) |
|---|---|---|
| tert-butyl | -1 | -35 |
| H | 0 | -41 |
| propynyl | -18 | -22 |
| 4-chlorophenyl | -23 | -26 |
| formyl | -11 | -17 |
| 2-thienyl | -25 | -21 |
| 2-hydroxyethyl | 5 | -33 |
| ethyl | 5 | -33 |
| isopropyl | 2 | -38 |
| chloromethyl | -3 | -33 |
| carboxymethyl | -2 | -39 |
| propargyl | -1 | -38 |
| methoxy | 8 | -18 |
| acetoxy | 7 | -35 |
| dimethylphosphino | -5 | -40 |
| oxiranyl | 12 | -31 |
| 4-methylphenyl | -24 | -25 |
(R = H: 257 kJ/mol)